Calculated reactions, lowest barriers found (gas phase, electronic energies; products apart; from a machine-learned potential, ±0.5 kcal/mol)

reactant: NCOC(=O)CO
product: C=N.O=C(O)CO
barrier: 23.9 kcal/mol
reaction energy: 17.4 kcal/mol

reactant: NCOC(=O)CO
product: NCOCC(=O)O
barrier: 45.4 kcal/mol
reaction energy: 1.6 kcal/mol

reactant: NCOC(=O)CO
product: C=O.NC(=O)CO
barrier: 52.1 kcal/mol
reaction energy: 15.7 kcal/mol

reactant: NCOC(=O)CO
product: OCC1(O)NCO1
barrier: 66.8 kcal/mol
reaction energy: 27.1 kcal/mol